Computed reactions and their energies (gas phase, no zero-point energy; products apart, ions in contact; closed-shell steps only; from a machine-learned potential)

reaction, reaction energy (kcal/mol)
C=C(C/C=C\C)NC>>CCC1CC(=NC)C1,1.1 ± 0.6
C=C(C/C=C\C)NC>>C=C1CC(CC)CN1,-16.5 ± 0.6
CCN1CN/C1=C/Cl>>C=[N+](CC)/C([NH-])=C\Cl,26.1 ± 0.6
CCN1CN/C1=C/Cl>>C=[NH+]/C(=C/Cl)[N-]CC,25.9 ± 0.6
CCN1CN/C1=C/Cl>>C=C.ClCC1=NCN1,15.6 ± 0.6
CCN1CN/C1=C/Cl>>CCN1CN=C1CCl,-7.0 ± 0.6
CCN1CN/C1=C/Cl>>CCN1C=[NH+][C-]1CCl,25.6 ± 0.6
CSC1(S)CNO1>>CSC(=S)CNO,-18.2 ± 0.5
CSC1(S)CNO1>>CS.S=C1CNO1,9.1 ± 0.5
CSC1(S)CNO1>>C/[S+]=C(\S)CN[O-],20.7 ± 2.1
O=CCC1=CC(S)CN1>>O=CC[C@]12C[C@H](CN1)S2,10.3 ± 0.6
O=CCC1=CC(S)CN1>>O=CCC1=NCC=C1.S,11.4 ± 0.6
O=CCC1=CC(S)CN1>>O[C@H]1CC2=NC[C@H](S)[C@H]21,22.3 ± 0.6
O=CCC1=CC(S)CN1>>O/C=C/C1=CC(S)CN1,5.3 ± 0.6
O=CCC1=CC(S)CN1>>[CH2-]/[NH+]=C(/C=C/S)CC=O,40.6 ± 0.6
O=CCC1=CC(S)CN1>>O[C@H]1C[C@@]12C=C(S)CN2,22.5 ± 0.6
O=CCC1=CC(S)CN1>>CN/C(=C\C=S)CC=O,3.3 ± 0.7
CC/C(N)=C(/CC[SiH3])OCN>>C=N.CCC(N)C(=O)CC[SiH3],7.0 ± 0.8
C=C1C(=C(C)C)CN2CC12>>C=C(C)C1=C(C)C2CN2C1,-1.0 ± 0.7
C=C1C(=C(C)C)CN2CC12>>C=C1C(=C(C)C)C=NC1C,-22.3 ± 0.7
C=C1C(=C(C)C)CN2CC12>>C=C(C)[C@]12C[C@H]1[C@@H]1CN1C2,8.9 ± 0.7
NC[C@]1(Cl)C[C@H](N)OCO1>>Cl.NCC1=CC(N)OCO1,23.0 ± 0.7
NC[C@]1(Cl)C[C@H](N)OCO1>>C=O.N=CCC(O)(Cl)CN,27.6 ± 0.7
NC[C@]1(Cl)C[C@H](N)OCO1>>NCC1=CC([NH3+])OCO1.[Cl-],45.6 ± 0.7
NC[C@]1(Cl)C[C@H](N)OCO1>>NC[C@@H]1OCO[C@@H](N)[C@@H]1Cl,10.2 ± 0.7
NC[C@]1(Cl)C[C@H](N)OCO1>>N.NCC1(Cl)C=COCO1,20.9 ± 0.7
NC[C@]1(Cl)C[C@H](N)OCO1>>C=C(Cl)CN.C=O.NC=O,37.3 ± 0.7
NC[C@]1(Cl)C[C@H](N)OCO1>>NC/C(Cl)=C/C(N)OCO,24.0 ± 0.7
NC[C@]1(Cl)C[C@H](N)OCO1>>C=N.N[C@H]1C[C@H](Cl)OCO1,28.0 ± 0.7
CC/C=C/C(=N)N>>CC/C=C/C#N.N,9.4 ± 0.5
CC/C=C/C(=N)N>>CCC=C=C(N)N,26.1 ± 0.5
CC/C=C/C(=N)N>>CCC=C=C([NH-])[NH3+],68.5 ± 0.5
CN(N)C/C=C(\N)O>>CN(N)C/C=C(\[NH3+])[O-],18.3 ± 0.6
CN(N)C/C=C(\N)O>>CN(N)CCC(N)=O,-22.4 ± 0.6
CN(N)C/C=C(\N)O>>C=CC(N)O.CN=N,22.4 ± 0.6
CN(N)C/C=C(\N)O>>C=CC(N)O.C=NN,20.2 ± 0.6
CN(N)C/C=C(\N)O>>C/N=C/C=C(\N)O.N,-18.6 ± 0.6
CN(N)C/C=C(\N)O>>C/N=C\C=C(/N)O.N,-12.3 ± 0.6
CC[C@H](C)[C@](F)(C=O)CCl>>CC/C(C)=C(/C=O)CCl.F,7.2 ± 0.7
CC[C@H](C)[C@](F)(C=O)CCl>>CCC(C)/C(C=O)=C/Cl.F,9.8 ± 0.7
CC[C@H](C)[C@](F)(C=O)CCl>>CCC(C)/C(C=O)=C\Cl.F,9.1 ± 0.7
CC[C@H](C)[C@](F)(C=O)CCl>>CCC(C)C(=C=O)CCl.F,10.9 ± 0.7
CC[C@H](C)[C@](F)(C=O)CCl>>CCCC.O=C=C(F)CCl,38.5 ± 0.7
C[C@H]1CO[C@@](C)(NS)C1>>C/C(CC(C)CO)=N\S,4.9 ± 0.6
C[C@H]1CO[C@@](C)(NS)C1>>C/C(CC(C)CO)=N/S,5.2 ± 0.6
C[C@H]1CO[C@@](C)(NS)C1>>C/C(=N\S)OCC(C)C,3.0 ± 0.6
CC(C)C[C@H]1C[C@@]1(C)CF>>C=C(CF)CCCC(C)C,-2.7 ± 0.7
CC(C)C[C@H]1C[C@@]1(C)CF>>C=C(C)C.CC1(CF)CC1,21.9 ± 0.7